Calculated barriers (gas phase, no zero-point energy; relative to separate molecules; closed-shell steps only)

reaction, barrier (kJ/mol)
CC(S)(C#N)/C(C#CBr)=C\F>>CC1(C#N)SC(=C/Br)/C1=C/F,196 ± 9
CC(S)(C#N)/C(C#CBr)=C\F>>CC(=S)C#N.FC=C=C=CBr,211 ± 3
CC(S)(C#N)/C(C#CBr)=C\F>>CC(S)=C=NC(Br)=C=C=CF,225 ± 3
CC(S)(C#N)/C(C#CBr)=C\F>>C[C@@]1(C#N)S[C@@]1(C#CBr)CF,241 ± 9
CC(S)(C#N)/C(C#CBr)=C\F>>CC1(/C(C#CBr)=C\F)SC1=N,278 ± 3
N=C=C(S)C=O.OC(P)=C=CS>>N#C[C@@](S)(C=O)[C@H](S)/C=C(/O)P,41 ± 4
N=C=C(S)C=O.OC(P)=C=CS>>N=C(/C(S)=C/[O-])/C(C=[SH+])=C(\O)P,41 ± 4
N=C=C(S)C=O.OC(P)=C=CS>>N=C(C(=S)C=O)C(O)(P)/C=C/S,50 ± 4
N=C=C(S)C=O.OC(P)=C=CS>>N=C(/C(S)=C/[O-])/C(C=[SH+])=C(/O)P,59 ± 4
N=C=C(S)C=O.OC(P)=C=CS>>N=C(SC=C=C(O)P)C(S)C=O,143 ± 4
C[C@@H]1N[C@H]1[C@@H](P)COS>>CC(N)/C=C(\P)COS,246 ± 3
N[C@@H](O)O[C@@H](C#CF)[C@H](O)S>>N[C@@H](O)O[C@@H](C#CF)C=S.O,182 ± 3
C=CC(OC(=O)CNC(C)=O)C(=O)O>>C=CCOC(=O)CNC(C)=O.O=C=O,347 ± 4
C=CC(OC(=O)CNC(C)=O)C(=O)O>>C=C=CC(=O)O.CC(=O)NCC(=O)O,368 ± 4
C=CC(OC(=O)CNC(C)=O)C(=O)O>>C.C=CC(OC(=O)CN=C=O)C(=O)O,374 ± 4
C=C(S)C(N)=O.FCC1=NNC1>>N/C([O-])=C(\S)C[N+]1=C(CF)CN1,67 ± 4
C=C(S)C(N)=O.FCC1=NNC1>>C[C@@](S)(C(N)=O)[C@]1(CF)CN=N1,133 ± 4
C=C(S)C(N)=O.FCC1=NNC1>>CC(S)(C(N)=O)N1NC=C1CF,137 ± 4
C=C(S)C(N)=O.FCC1=NNC1>>C=C(S)[C@@](N)(O)[C@]1(CF)CN=N1,163 ± 4
C=C(/C=C/c1ccncc1)COC>>C=C(C)/C=C/c1ccncc1.C=O,210 ± 4
C=C(/C=C/CC)C(F)F>>CCC1C=C(C(F)F)C1,187 ± 3
C=C(/C=C/CC)C(F)F>>C/C=C\C=C(\C)C(F)F,369 ± 3